Loss of hydrogen fluoride, calculated (gas phase, no zero-point energy; products apart, ions in contact; closed-shell steps only; ±0.03 eV)

reaction energy in eV
CC#CN(C)C(F)CCO>>CC#CN(C)/C=C/CO.F  0.70
C=CO[C@@](O)([C@@H](O)F)[C@@H](C)Br>>C=CO[C@@](O)(C=O)[C@@H](C)Br.F  0.61
CCC(C)(F)OCCCN>>C/C=C(/C)OCCCN.F  0.92
CC(F)(/C=C/N)C(=N)F>>C/C(=C/C=N)C(=N)F.F  0.43
CC[C@@]1(F)N=CC[C@H]1C>>CCC1=C(C)CC=N1.F  0.52
CC(O)(F)C(F)=C=C1CCO1>>CC(O)(F)C#CC1=CCO1.F  0.79
C[C@@H]1OC[C@]1(F)/C(Br)=C/O>>CC1OC/C1=C(\Br)C=O.F  0.34
C#CC(C)(F)F>>C#CC(=C)F.F  0.83
[NH2+]=COC(F)(F)F>>F.N[C][O+]=C(F)F  2.65
CC/C(C)=C(/F)C(C)Cl>>CCC(C)=C=C(C)Cl.F  1.03